Reactions found by calculation (gas phase, no zero-point energy; relative to separate molecules; products apart, ions in contact; from a machine-learned potential, ±3 kJ/mol)

reactant: BrC[SH:1].C[N:2](C)[C:3](=O)F
product: C[NH+:2](C)[C:3]([O-])(F)[S:1]CBr
bonds: broken S1–H4; formed S1–C3, H4–N2
barrier: 129 kJ/mol
reaction energy: 38 kJ/mol

reactant: CN(C)[C:2](F)=[O:3].S[CH2:1]Br
product: CN(C)[C@@:2](F)([C@@H:1](S)Br)[OH:3]
bonds: broken C1–H4; formed C1–C2, H4–O3
barrier: 274 kJ/mol
reaction energy: 30 kJ/mol

reactant: CN(C)[C:2](=O)[F:3].S[CH2:1]Br
product: CN(C)[C:2](=O)[CH:1](S)Br.[FH:3]
bonds: broken C1–H4, C2–F3; formed C1–C2, H4–F3
barrier: 292 kJ/mol
reaction energy: 3 kJ/mol

reactant: FC(F)(F)[O:3]C/C=[N:1]/[OH2+:2]
product: FC(F)(F)[O+:3]1CC=[N:1]1.[OH2:2]
bonds: broken N1–O2; formed N1–O3
barrier: 91 kJ/mol
reaction energy: 78 kJ/mol

reactant: FC(F)(F)OC/C=[N:1]/[OH2+:2]
product: FC(F)(F)OC/C=[NH+:1]/[OH:2]
bonds: broken O2–H3; formed N1–H3
barrier: 152 kJ/mol
reaction energy: -113 kJ/mol